Isomers by computed energy, kJ/mol (gas phase, no zero-point energy; best shapes found; from a machine-learned potential, ±3 kJ/mol)

isomer,energy
C=C=C/N=C(\C)C=S,0
CC=C=C/N=C\C=S,25
C#C/C=N\C(C)C=S,31

---

isomer,energy
NC(=O)C1(O)CCCS1,0
NC(=O)C(=O)CCCS,39
N=C(O)C1(O)CCCS1,70
C=CCC(O)(S)C(N)=O,94
N/C(O)=C(\O)CCC=S,191